Computed reactions, easiest found (gas phase, no zero-point energy; relative to separate molecules; products apart, ions in contact; closed-shell steps only)

Reactant: CC#CC=N.NO
Product: CC(=C=C[NH-])[NH2+]O
Barrier: 30.6 ± 0.5 kcal/mol
Reaction energy: 23.6 ± 0.5 kcal/mol

Reactant: CC#CC=N.NO
Product: CC#CC(N)NO
Barrier: 40.1 ± 0.5 kcal/mol
Reaction energy: -16.8 ± 0.5 kcal/mol


Reactant: N=CCCl.NO
Product: ClCC1NN1.O
Barrier: 45.0 ± 0.4 kcal/mol
Reaction energy: -11.5 ± 0.4 kcal/mol

Reactant: N=CCCl.NO
Product: Cl.N=CCNO
Barrier: 52.7 ± 0.5 kcal/mol
Reaction energy: -3.6 ± 0.4 kcal/mol

Reactant: N=CCCl.NO
Product: CCl.N=CNO
Barrier: 70.1 ± 0.4 kcal/mol
Reaction energy: -6.1 ± 0.4 kcal/mol


Reactant: N=CC1CC1.NO
Product: NOC(N)C1CC1
Barrier: 38.5 ± 0.6 kcal/mol
Reaction energy: -16.7 ± 0.5 kcal/mol

Reactant: N=CC1CC1.NO
Product: CC/C=C\[NH-].[NH2+]=O
Barrier: 73.7 ± 0.6 kcal/mol
Reaction energy: 28.2 ± 2.1 kcal/mol


Reactant: C=C(C)C=N.NO
Product: C/C(=C/N)CNO
Barrier: 28.3 ± 0.5 kcal/mol
Reaction energy: -15.9 ± 0.5 kcal/mol

Reactant: C=C(C)C=N.NO
Product: C/C(=C/N)CON
Barrier: 30.1 ± 0.6 kcal/mol
Reaction energy: -9.7 ± 0.5 kcal/mol


Reactant: N=CC(F)(F)F.NO
Product: NC(NO)C(F)(F)F
Barrier: 35.4 ± 0.6 kcal/mol
Reaction energy: -23.2 ± 0.6 kcal/mol

Reactant: N=CC(F)(F)F.NO
Product: NOC(N)C(F)(F)F
Barrier: 37.5 ± 0.6 kcal/mol
Reaction energy: -21.1 ± 0.6 kcal/mol

Reactant: N=CC(F)(F)F.NO
Product: N=C(ON)C(F)(F)F.[H][H]
Barrier: 83.7 ± 0.6 kcal/mol
Reaction energy: 8.5 ± 0.6 kcal/mol


Reactant: C#CCC=N.NO
Product: C#CCC(N)ON
Barrier: 42.4 ± 0.6 kcal/mol
Reaction energy: -18.3 ± 0.5 kcal/mol

Reactant: C#CCC=N.NO
Product: C=C(CC=N)ON
Barrier: 51.6 ± 0.5 kcal/mol
Reaction energy: -32.0 ± 0.5 kcal/mol